Easiest reactions found, calculated (gas phase, no zero-point energy; relative to separate molecules; products apart, ions in contact; closed-shell steps only; machine-learned potential)

Start: CNC1(C)CCC(N)=C1OC
* C[NH2+]C1(C)CC=C(N)[C-]1OC, activation energy 51.5 ± 0.8 kcal/mol, ΔE 49.3 ± 0.8 kcal/mol
* CN[C@@]1(C)CCC(=N)[C@@]1(C)O, activation energy 67.1 ± 0.9 kcal/mol, ΔE -19.4 ± 0.8 kcal/mol
* CN[C@@]1(C)CCC(=N)[C@@H]1OC, activation energy 79.6 ± 0.8 kcal/mol, ΔE -0.5 ± 0.8 kcal/mol
* C.C/N=C1/CCC(N)=C1OC, activation energy 82.7 ± 2.1 kcal/mol, ΔE 7.4 ± 0.8 kcal/mol

Start: O=N/N=C1/COCC1=O
* O=C1COCC12N=NO2, activation energy 29.2 ± 0.7 kcal/mol, ΔE -1.8 ± 0.6 kcal/mol
* N#CCOCC(=O)N=O, activation energy 36.5 ± 2.1 kcal/mol, ΔE -3.6 ± 2.1 kcal/mol
* O=NNC1=COCC1=O, activation energy 70.2 ± 0.6 kcal/mol, ΔE -25.5 ± 0.7 kcal/mol
* O=[N+]=NC1COC=C1[O-], activation energy 70.9 ± 0.6 kcal/mol, ΔE 22.2 ± 2.1 kcal/mol
* O=N/N=C1/COC=C1O, activation energy 72.6 ± 0.7 kcal/mol, ΔE -7.5 ± 0.6 kcal/mol

Start: CC/C(=C/[SiH2]C)COC
* C=C(CC)C[SiH2]C.C=O, activation energy 50.4 ± 0.6 kcal/mol, ΔE 8.2 ± 0.6 kcal/mol
* C.CCC1=C[SiH](C)OC1, activation energy 69.5 ± 0.7 kcal/mol, ΔE -42.6 ± 0.6 kcal/mol
* C=C(/C=[SiH]/C)CC.CO, activation energy 75.0 ± 0.7 kcal/mol, ΔE 31.1 ± 0.6 kcal/mol
* CC/C(C)=C/[SiH](C)OC, activation energy 77.1 ± 0.6 kcal/mol, ΔE -42.0 ± 0.6 kcal/mol

Start: CN1N=CNC1=O.CNC1=NC1=O
* CN1NC(N(C)C2=NC2=O)NC1=O, activation energy 40.7 ± 0.9 kcal/mol, ΔE 5.1 ± 0.9 kcal/mol

Start: O[B-]1(O)COO1
* C=O.O=[B-](O)O, activation energy 16.6 ± 0.6 kcal/mol, ΔE -75.8 ± 0.4 kcal/mol

Start: C/C=C1/C2ON12
* CC=C=NC=O, activation energy 2.7 ± 0.4 kcal/mol, ΔE -78.6 ± 0.4 kcal/mol

Start: [BH3-]O/C(C)=[O+]\C[N+](=O)[O-]
* BOC(C)=O.C=O.N=O, activation energy 44.9 ± 0.6 kcal/mol, ΔE -10.9 ± 0.6 kcal/mol
* C=O.CC(=O)O[BH2-][NH+]=O, activation energy 44.9 ± 0.6 kcal/mol, ΔE -32.6 ± 0.7 kcal/mol
* BO.CC(=O)OCN=O, activation energy 53.8 ± 2.1 kcal/mol, ΔE -43.9 ± 0.6 kcal/mol
* CC1=[O+]CN(O)O[BH2-]O1, activation energy 55.1 ± 0.7 kcal/mol, ΔE -27.6 ± 0.6 kcal/mol

Start: ONBNCC#CCF
* NOBNCC#CCF, activation energy 55.1 ± 0.6 kcal/mol, ΔE -7.4 ± 0.6 kcal/mol
* FCC#CCNB1NO1.[H][H], activation energy 65.6 ± 0.6 kcal/mol, ΔE 24.9 ± 0.6 kcal/mol
* ONB1NCC=C1CF, activation energy 66.8 ± 0.6 kcal/mol, ΔE -42.5 ± 0.6 kcal/mol
* C#CCF.C=NBNO, activation energy 85.1 ± 0.6 kcal/mol, ΔE 35.6 ± 0.6 kcal/mol

Start: C=C(F)NCC.CN1CC(F)=N1
* CCNC(C)(F)N1C(F)=CN1C, activation energy 47.1 ± 0.8 kcal/mol, ΔE -14.3 ± 0.8 kcal/mol

Start: C=C(Cl)C1C=N1.OC#C/C=C\O
* C=C(Cl)[C@@H]1[C@H]2C(O)=C=C[C@@H](O)N12, activation energy 17.9 ± 0.9 kcal/mol, ΔE -27.2 ± 0.9 kcal/mol
* OC1=C=C[C@@H](O)C[C@@]1(Cl)[C@H]1C=N1, activation energy 29.0 ± 0.8 kcal/mol, ΔE -21.5 ± 0.8 kcal/mol

Start: C=CC=C.FC(F)(F)[SiH2]Cl
* C/C=C\C[SiH](Cl)C(F)(F)F, activation energy 26.8 ± 0.7 kcal/mol, ΔE -33.7 ± 0.7 kcal/mol
* C/C=C/C[SiH](Cl)C(F)(F)F, activation energy 46.5 ± 0.7 kcal/mol, ΔE -34.1 ± 0.7 kcal/mol
* C=C[C@@H](C)[Si@@H](Cl)C(F)(F)F, activation energy 47.1 ± 0.7 kcal/mol, ΔE -30.7 ± 0.7 kcal/mol
* C=CCC[SiH](Cl)C(F)(F)F, activation energy 47.6 ± 0.7 kcal/mol, ΔE -30.9 ± 0.7 kcal/mol

Start: C=CC=C.Cl[SiH2]c1ccccc1
* C=C[C@@H]1C[C@H]2C=C[C@@H]1C=C2[SiH2]Cl, activation energy 33.1 ± 0.9 kcal/mol, ΔE 1.5 ± 0.9 kcal/mol
* Cl[SiH2][C@@]12C=CC=C[C@@H]1CC=CC2, activation energy 33.9 ± 0.9 kcal/mol, ΔE -7.5 ± 0.9 kcal/mol
* C=C[C@@H]1C[C@H]2C=C[C@]1([SiH2]Cl)C=C2, activation energy 35.3 ± 0.9 kcal/mol, ΔE 6.7 ± 0.9 kcal/mol
* Cl[SiH2]C1=CC=C[C@@H]2CC=CC[C@H]12, activation energy 37.0 ± 0.9 kcal/mol, ΔE -10.5 ± 0.8 kcal/mol
* C=C[C@@H]1C[C@]2([SiH2]Cl)C=C[C@H]1C=C2, activation energy 37.5 ± 0.9 kcal/mol, ΔE 7.0 ± 0.8 kcal/mol
* C=C=CCC1C=CC([SiH2]Cl)=CC1, activation energy 62.1 ± 0.8 kcal/mol, ΔE 22.9 ± 0.8 kcal/mol
* C=CC(=C)C1C=CCC([SiH2]Cl)=C1, activation energy 65.6 ± 0.9 kcal/mol, ΔE 9.3 ± 0.9 kcal/mol
* C=CC(=C)[C@H]1C=C[C@H]([SiH2]Cl)C=C1, activation energy 67.4 ± 0.9 kcal/mol, ΔE 10.1 ± 0.9 kcal/mol